Isomers, calculated energies in kcal/mol (gas phase, electronic energies; best shapes found; from a machine-learned potential, ±0.6 kcal/mol)

CO/N=C/CPC=S < CONC1CP=C1S < CON1[C@H]2CP[C@]21S < CO[N+]1=C(S)PC[CH-]1 < CON1C(=S)C1CP
0.0, 5.8, 21.9, 24.4, 28.7